Calculated reaction energies (electronic energies, gas phase; relative to separate molecules; products apart, ions in contact; from a machine-learned potential)

Reactions of CCN=C=O.O=CO

| product | reaction energy (kcal/mol) | kind |
|---|---|---|
| CCNC(=O)OC=O | -13 ± 1 | addition |
| CC/N=C(\O)OC=O | +6 ± 1 | addition |
| C/C=N/C(=O)OCO | +4 ± 1 | addition |
| CCN(C=O)C(=O)O | -22 ± 1 | addition |


Reactions of O=C=NCC=O.O=CO

| product | reaction energy (kcal/mol) | kind |
|---|---|---|
| O=C=NCC(O)OC=O | -13 ± 1 | addition |
| O=CCNC(=O)OC=O | -12 ± 1 | addition |
| O=CC/N=C(/O)OC=O | +7 ± 1 | addition |


Reactions of CS(=O)CN=C=O.O=CO

| product | reaction energy (kcal/mol) | kind |
|---|---|---|
| [CH2-][S+](CN=C=O)OC(O)O | +27 ± 1 | addition |
| C[S+](/C=N\[C-]=O)OC(O)O | +27 ± 1 | addition |
| CS(=O)/C=N\C(=O)C(O)O | +13 ± 1 | addition |


Reactions of C#[N+][O-].O=C=NCS

| product | reaction energy (kcal/mol) | kind |
|---|---|---|
| C#N.O=C=NC[SH]=O | -28 ± 1 | substitution at oxygen |


Reactions of C#[N+][O-].CS(=O)CN=C=O

| product | reaction energy (kcal/mol) | kind |
|---|---|---|
| CS(=O)(=CN=O)CN=C=O | +9 ± 1 | addition |
| C[S+](CN=C=O)O/N=C\[O-] | -10 ± 1 |  |
| CS(=O)C/N=c1/ocno1 | -26 ± 1 | [3+2] cycloaddition |
| C=NC(=O)/C=N/[O-].C[S+]=O | +17 ± 2 |  |


Reactions of C#[N+][O-].O=C=NCC=O

| product | reaction energy (kcal/mol) | kind |
|---|---|---|
| O=C=NCC1OC=NO1 | -36 ± 1 | [3+2] cycloaddition |
| O=CC/N=c1/ocno1 | -24 ± 1 | [3+2] cycloaddition |
| N#CO.[C-]#[N+]OCC=O | +43 ± 1 |  |
| N#CO/C=N/OCC=O | +7 ± 1 |  |


Reactions of C#[N+][O-].CSCN=C=O

| product | reaction energy (kcal/mol) | kind |
|---|---|---|
| CSCn1cnoc1=O | -55 ± 1 | [3+2] cycloaddition |


Reactions of C#[N+][O-].O=C=NCC(F)(F)F

| product | reaction energy (kcal/mol) | kind |
|---|---|---|
| FC(F)(F)C/N=c1/ocno1 | -26 ± 1 | [3+2] cycloaddition |
| N#CO/C=N/OCC(F)(F)F | +5 ± 1 |  |


Reactions of C#[N+][O-].O=C=NCCF

| product | reaction energy (kcal/mol) | kind |
|---|---|---|
| FCC/N=c1/ocno1 | -25 ± 1 | [3+2] cycloaddition |
| C=NOC(CF)N=C=O | -27 ± 1 | addition |
| O=C1C=[N+]([O-])N1CCF | +11 ± 1 | [2+2] cycloaddition |
| [O-][N+]#C/C(O)=N\CCF | -4 ± 1 | addition |
| O=C=NC(/C=N\O)CF | -33 ± 1 | addition |


Reactions of C#[N+][O-].CC(C)CN=C=O

| product | reaction energy (kcal/mol) | kind |
|---|---|---|
| CC(C)C/N=c1/ocno1 | -25 ± 1 | [3+2] cycloaddition |
| CC(C/C=N\O)CN=C=O | -33 ± 1 | addition |


Reactions of C#[N+][O-].CN(C)CN=C=O

| product | reaction energy (kcal/mol) | kind |
|---|---|---|
| CN(C)C/N=c1/ocno1 | -24 ± 1 | [3+2] cycloaddition |
| CN(C)C/[N+]([O-])=C\OC#N | +15 ± 1 |  |
| [CH]N(O)C(N=C=O)N(C)C | +12 ± 1 | addition |


Reactions of O=C=NCCC(=O)O.c1ccoc1

| product | reaction energy (kcal/mol) | kind |
|---|---|---|
| O=C(O)CCN1C(=O)[C@H]2C=C[C@@H]1O2 | +4 ± 1 | [4+2] cycloaddition |
| O=C(O)C/C=N\C(=O)C1C=COC1 | +7 ± 1 | addition |
| O=C(O)C/C=N/C(=O)C1C=COC1 | +6 ± 1 | addition |
| O=C=N[C@H](CC(=O)O)[C@@H]1C=CCO1 | -7 ± 1 | addition |